Lowest calculated barriers found (gas phase, no zero-point energy; reactants and products apart; closed-shell steps only)

CC1(C)CSCN1

| product | barrier (kcal/mol) | reaction energy (kcal/mol) | kind |
|---|---|---|---|
| C=NC(C)(C)CS | 52 ± 1 | +16 ± 1 |  |
| C=[NH+]C(C)(C)C[S-] | 64 ± 2 | +57 ± 2 | ring opening |
| CSCN=C(C)C | 72 ± 1 | +14 ± 1 |  |
| CNC(C)(C)C=S | 72 ± 1 | +21 ± 1 |  |
| C=C(C)CSCN | 73 ± 1 | +17 ± 1 |  |

---

NC1(Cl)COC1.ONC(F)(F)P1OS1

| product | barrier (kcal/mol) | reaction energy (kcal/mol) | kind |
|---|---|---|---|
| ONC(F)(F)P(O)SNC1(Cl)COC1 | 27 ± 2 | -39 ± 1 |  |

---

C=C1OCC(=C)PO1

| product | barrier (kcal/mol) | reaction energy (kcal/mol) | kind |
|---|---|---|---|
| C=C1CCC(=O)OP1 | 31 ± 1 | -32 ± 1 | [3,3] sigmatropic shift |
| C=C1COC2(C)OP12 | 48 ± 1 | -7 ± 1 |  |
| C=C1COC(=O)CP1 | 55 ± 1 | -18 ± 1 | [1,3] shift of a group |
| C#COPC(=C)CO | 87 ± 1 | +38 ± 1 |  |

---

OC1CCN=C(S)C1

| product | barrier (kcal/mol) | reaction energy (kcal/mol) | kind |
|---|---|---|---|
| OC1CCNC(=S)C1 | 26 ± 1 | -11 ± 1 | [1,3] hydrogen shift |
| C=C(S)NCCC=O | 55 ± 1 | +16 ± 1 |  |
| CC(O)CCN=C=S | 80 ± 1 | +1 ± 1 |  |
| C/C(S)=N\CCC=O | 90 ± 1 | +11 ± 1 |  |
| CC/N=C(/S)CC=O | 91 ± 1 | +14 ± 1 |  |

---

BOC#CN1[C@@H](C)N[C@H]1C

| product | barrier (kcal/mol) | reaction energy (kcal/mol) | kind |
|---|---|---|---|
| BOC1=C=N[C@H](C)N[C@H]1C | 37 ± 1 | -18 ± 1 | [1,3] shift of a group |
| BOC#C/N=C/C.CC=N | 38 ± 1 | +6 ± 1 | retro-[2+2] cycloaddition |

---

O=C(OCCl)OCc1ccc(Cl)cc1

| product | barrier (kcal/mol) | reaction energy (kcal/mol) | kind |
|---|---|---|---|
| C=C1C=CC(Cl)=CC1OC(=O)OCCl | 52 ± 1 | +30 ± 1 | [3,3] sigmatropic shift |
| O=Cc1ccc(Cl)cc1.O[C]OCCl | 104 ± 1 | +64 ± 1 |  |

---

O=C1NCCS1.S/C=C/CS

| product | barrier (kcal/mol) | reaction energy (kcal/mol) | kind |
|---|---|---|---|
| SCC(CS)OC1=NCCS1 | 37 ± 1 | -4 ± 1 | addition |
| OC1(SC/C=C/S)NCCS1 | 45 ± 1 | +8 ± 1 | addition |
| O[C@]1([C@@H](S)/C=C\S)NCCS1 | 48 ± 1 | +4 ± 1 | addition |
| S=C[C@H](CS)O[C@H]1NCCS1 | 56 ± 1 | +17 ± 1 | addition |
| S=C[C@H](CS)O[C@@H]1NCCS1 | 57 ± 1 | +16 ± 1 | addition |

---

C=CCOC(=O)OC[SiH3]

| product | barrier (kcal/mol) | reaction energy (kcal/mol) | kind |
|---|---|---|---|
| C=CCOC1OC[SiH2]O1 | 49 ± 1 | -14 ± 1 |  |
| C=C=C.O=C(O)OC[SiH3] | 64 ± 1 | +25 ± 1 |  |
| C=CCOC(=O)O.C=[SiH2] | 66 ± 1 | +28 ± 1 |  |
| C=CC.O=C1OC[SiH2]O1 | 68 ± 1 | -27 ± 1 | loss of propene |
| C1O[SiH2]1.C=CCOC=O | 73 ± 1 | +21 ± 1 |  |
| C=CCOC(=O)O[SiH2]C | 76 ± 1 | -47 ± 1 |  |

---

O=C1C(Cl)=C=CCC1F

| product | barrier (kcal/mol) | reaction energy (kcal/mol) | kind |
|---|---|---|---|
| C#CC(Cl)=C=O.C=CF | 57 ± 1 | +28 ± 1 | retro-[4+2] cycloaddition |
| OC1=C(F)CC=C=C1Cl | 76 ± 1 | +10 ± 1 | [1,3] hydrogen shift |

---

C=C(O)N(S)COC#CO

| product | barrier (kcal/mol) | reaction energy (kcal/mol) | kind |
|---|---|---|---|
| C=C(O)[N+](=C)[S-].O=C=CO | 25 ± 1 | -4 ± 1 |  |
| C=C(O)N([S-])COC=C=[OH+] | 25 ± 1 | +13 ± 2 | [1,5] hydrogen shift |
| C/C(O)=[N+](\[S-])COC#CO | 27 ± 1 | -5 ± 1 | [1,4] hydrogen shift |

---

COC(=O)OCc1ccc(F)cc1

| product | barrier (kcal/mol) | reaction energy (kcal/mol) | kind |
|---|---|---|---|
| C=C1C=CC(F)=CC1OC(=O)OC | 55 ± 1 | +30 ± 1 | [3,3] sigmatropic shift |
| COC(=O)OCC1=CCC(F)=C=C1 | 110 ± 1 | +76 ± 1 |  |

---

O=C(OC[SiH3])OCS

| product | barrier (kcal/mol) | reaction energy (kcal/mol) | kind |
|---|---|---|---|
| C=S.O=C(O)OC[SiH3] | 31 ± 1 | +18 ± 1 |  |
| OC1(OC[SiH3])OCS1 | 48 ± 1 | +27 ± 1 |  |
| SCOC1OC[SiH2]O1 | 52 ± 1 | -14 ± 1 |  |
| C=O.O=C(S)OC[SiH3] | 63 ± 1 | +23 ± 1 | loss of formaldehyde |
| C[SiH2]OC(=O)OCS | 66 ± 1 | -47 ± 1 |  |
| C=[SiH2].O=C(O)OCS | 68 ± 1 | +28 ± 1 |  |